Calculated reactions, lowest barriers found (electronic energies, gas phase; products apart; machine-learned potential, ±1 kcal/mol)

Start: O=C(O)CCOP(=O)(O)OP(=O)(O)O
  O=C(O)CCOP(=O)([O-])O[P+](O)(O)O   activation energy 12.0 kcal/mol; ΔE = 10.8 kcal/mol  ([1,5] hydrogen shift)
  O=C(O)CC[OH+]P(=O)([O-])OP(=O)(O)O   activation energy 40.3 kcal/mol; ΔE = 25.2 kcal/mol


Start: O=P(O)(O)OP(=O)(O)OCOc1ccccc1
  O=P([O-])(OCOc1ccccc1)O[P+](O)(O)O   activation energy 13.7 kcal/mol; ΔE = 10.1 kcal/mol  ([1,5] hydrogen shift)
  O=COc1ccccc1.O=[PH](O)OP(=O)(O)O   activation energy 94.9 kcal/mol; ΔE = 27.4 kcal/mol


Start: CC(=O)NCOP(=O)(O)OP(=O)(O)O
  CC(=O)NCO[P+](O)(O)OP(=O)([O-])O   activation energy 14.0 kcal/mol; ΔE = 13.3 kcal/mol  ([1,5] hydrogen shift)